Isomers, calculated energies in kJ/mol (gas phase, electronic energies; best shapes found; ±2 kJ/mol)

C=CCC(=O)OC(C)N < C[C@@H](N)O[C@H]1C=CCO1 < C=C[C@@H](C=O)O[C@@H](C)N < C[C@@H](N)O[C@H]1C=C[CH-][OH+]1
0, 77, 109, 378

O=C1C=C(CCl)NC1 < OC1C=CC(CCl)=N1 < N=C(/C=C\C=O)CCl < ClCC1=C[C@@H]2O[C@@H]2N1
0, 58, 95, 125

COC(N=C=S)=C(C)C < COC1=NC(=S)C1(C)C < COC(=S)N=C=C(C)C
0, 31, 70

CC(C)(CCl)CC(=S)CO < CC(C)(C)C(Cl)C(=S)CO < CC1(C)C[C@@](S)(CO)[C@@H]1Cl
0, 10, 15

CC(=O)[SiH2]C(O)C=S < CC1([SiH3])OSCC1=O < CC(O)([SiH3])C(=O)C=S < C[C@@]1([SiH3])O[C@H](S)C1=O < CC(O)([SiH3])C(O)=C=S ≈ C[C@@]1(O)[SiH2][C@]1(O)C=S
0, 12, 21, 43, 92, 92

N=C1[CH-][S+]=NCC1 < [S-]/C=C1/CCN=[NH+]1 < C1=C2CCN(N2)S1
0, 20, 224

CCCC(=O)CN < CCCC(=N)OC < CCCC(=N)CO < CC/C=C(/N)CO < C=C(N)COCC < CCCC1(N)CO1
0, 16, 26, 52, 75, 84

C=C(CF)ON < C/C(=C/F)ON < NOC1(F)CC1
0, 10, 19

CC[C@@H]1O[C@@H](N)N[C@H]1F < CC[C@H](O)[C@H](F)NC=N < CC[C@@H]1ONCN[C@H]1F < C=N[C@@H](F)[C@H](CC)ON < CCC1C(F)NC[NH+]1[O-]
0, 13, 184, 236, 240

N=C(Cl)[C@]12CCS[C@H](CC1)O2 < N=C(Cl)/C(=C/CS)CCC=O < C=C[C@@]1(C(=N)Cl)CC[C@@H](S)O1 < C=C/C(=C\CC(O)S)C(=N)Cl < C=CC(CC)(OC=S)C(=N)Cl < C=CC(O)(CCC=S)C(=N)Cl
0, 67, 79, 111, 123, 126